Calculated reaction path (gas phase, electronic energies; ±0.5 kcal/mol)

O=C([O-])C[N+](=O)[O-] → C=[N+]([O-])[O-].O=C=O (dissociation)

Start (Å)
C 0.33 -0.39 -0.02
C 0.08 0.82 -1.01
O -0.84 1.60 -0.72
O 0.88 0.77 -1.96
N -0.58 -0.39 1.14
O -0.23 0.22 2.14
O -1.64 -0.98 1.03
H 1.34 -0.31 0.37
H 0.17 -1.32 -0.55

Saddle point (Å), 17 kcal/mol above the start
C 0.42 -0.63 0.21
C -0.00 1.20 -1.31
O -0.72 1.87 -0.67
O 0.67 0.81 -2.19
N -0.54 -0.55 1.17
O -0.35 0.17 2.18
O -1.64 -1.15 1.01
H 1.40 -0.29 0.52
H 0.29 -1.42 -0.50

Product (Å), +13 kcal/mol from the start
C 1.59 -0.04 0.39
C -1.98 0.44 -1.03
O -1.40 1.43 -0.81
O -2.70 -0.42 -1.36
N 0.38 -0.41 0.79
O -0.02 -0.18 1.98
O -0.41 -1.02 -0.04
H 2.21 0.47 1.11
H 1.86 -0.25 -0.63

Bond lengths, start to saddle to product (Å; atoms in order): C1-C2 1.58, 2.41, 3.86